Calculated barriers (electronic energies, gas phase; relative to separate molecules; from a machine-learned potential, ±3 kJ/mol)

reaction, barrier (kJ/mol)
C/C=C/C(N)=O.C=P>>C=CC(PC)C(N)=O,68
C/C=C/C(N)=O.C=P>>CC1C=C(N)OPC1,73
C/C=C/C(N)=O.C=P>>CC1C=C(N)OCP1,75
C/C=C/C(N)=O.C=P>>C=CC(CP)C(N)=O,92
C/C=C/C(N)=O.C=P>>C/C=C/C(=N)OPC,125
C/C=C/C(N)=O.C=P>>C/C=C/C(=N)OCP,175
C=C(C)c1ccc(C(F)(F)F)cc1.C=P>>C=C(C)C1=C[C@H]2CP[C@@H]1C=C2C(F)(F)F,71
C=C(C)c1ccc(C(F)(F)F)cc1.C=P>>CC1(c2ccc(C(F)(F)F)cc2)CCP1,94
C/C=C/C(F)(F)F.C=P>>C=CC(PC)C(F)(F)F,86
C/C=C/C(F)(F)F.C=P>>C=CC(CP)C(F)(F)F,93
C/C=C/C(F)(F)F.C=P>>C=PC(C)CC(F)(F)F,130
C/C=C/C(F)(F)F.C=P>>CC(C=C(F)F)CPF,228